Calculated relative energies of isomers, kJ/mol (gas phase, no zero-point energy; best shapes found; machine-learned potential, ±3 kJ/mol)

C=C(C)C(Br)/[NH+]=C(\S)S[S-]  0
C=C(C)C(Br)/N=C(\S)SS  11
CC1(C)C(Br)N1C(=S)SS  26

C/C=C/N=C=CC(C)=N  0
C=CCN=C=CC(C)=N  21
CC1=NC(C)CN=C=C1  43
C=C1C=C=NCC(C)N1  68

[SiH3]/C=C1\C[SiH](Br)CN1  0
[SiH3]CC1=NC[SiH2]C1Br  137
[SiH3]/C=C1/NC[SiH2]C1Br  157
[SiH2]=C/C(=C/Br)NC[SiH3]  333

C[C@@H]1C[C@](C)(Br)CCO1  0
C[C@@H]1C[C@](C)(Br)[C@H](C)O1  5
C=C[C@@](C)(Br)C[C@@H](C)O  65